Calculated relative energies of isomers, kJ/mol (gas phase, no zero-point energy; best shapes found; machine-learned potential)

CC(=O)NC[C@@H](C)[C@H](C)N  0
C[C@@H]1CN[C@@](C)(N)O[C@H]1C  42 ± 3
CC(=N)NC[C@@H](C)[C@H](C)O  60 ± 3
CC(=N)O[C@@H](C)[C@H](C)CN  80 ± 3
C=C[C@H](C)CN[C@@](C)(N)O  109 ± 3

N[C@@H](CCl)[C@H](NS)OC(=O)F  0
O[C@@]1(F)N[C@@H](CCl)[C@H](NS)O1  11 ± 3
N[C@@H](CCl)[C@@H]1NS[C@](O)(F)O1  27 ± 3

CC1CPN(C)C1  0
C=NCC(C)CP  88 ± 2
CNCC(C)C=P  108 ± 2

CC1=NSC(N)O1  0
C/C=N/SNC=O  56 ± 9
C/C(=N\S)OC=N  81 ± 9
CC(N=S)OC=N  160 ± 9